Isomers by computed energy, kJ/mol (electronic energies, gas phase; best shapes found; ±2 kJ/mol)

CC1(C)CCCC1C=O  0
CC1(C)CCC/C1=C/O  32
CCCC(C=O)=C(C)C  45
CCCC(C)(C)C=C=O  62
C=C(C)CCCCC=O  69
C=C(C)CCC/C=C/O  101
C=CCC(C)(C)/C=C\O  117

CCC(C)CC(=O)SNC  0
CCC(C)CC(=S)ONC  146
C=NO[C@@H](S)C[C@@H](C)CC  179
CCC(C)/C=C(\S)ONC  213
CC[C@@H](C)C[C@]1(S)ON1C  223
CCC(C)CC(=[SH+])O[N-]C  316

O=C=NCC1=CC(=S)S1  0
C=C1C=C(SN=C=O)S1  62
C=C1SC(=S)C1OC#N  91
C=C1SC2=C1OC(=N)S2  98
C=C(S)C(=C=S)OC#N  167

C=C/C(C)=P/C  0
CC1=C(C)P1C  40
C=C=C(C)PC  57

FC1=CC(F)CC1  0
C=C(F)/C(C)=C/F  59
C#CC(F)(F)CC  112
CCC(F)=C=CF  148
CCC(F)C#CF  210

C[C@@H]1SCN(C)[C@H]1F  0
CC(=S)C(F)N(C)C  61
C=C(S)C(F)N(C)C  62
C/C(S)=C(\F)N(C)C  69